Calculated reactions, lowest barriers found (gas phase, no zero-point energy; reactants and products apart; closed-shell steps only)

# C[C@H]1COCC[C@H](C(=O)O)C1

| product | barrier (kJ/mol) | reaction energy (kJ/mol) | kind |
|---|---|---|---|
| C=COCC(C)CC=C(O)O | 310 ± 2 | 159 ± 2 |  |
| CC1COCCC(=C(O)O)C1 | 320 ± 2 | 101 ± 2 | [1,3] hydrogen shift |
| C=COCC(C)CCC(=O)O | 366 ± 9 | 52 ± 2 |  |
| C=CCC(CCOC)C(=O)O | 444 ± 2 | 80 ± 2 |  |


# COOCC(F)(F)F.[N-]=[N+]=N

| product | barrier (kJ/mol) | reaction energy (kJ/mol) | kind |
|---|---|---|---|
| CO/N=N\N.O=CC(F)(F)F | 160 ± 3 | -123 ± 3 |  |


# NNC1=NCC1=O

| product | barrier (kJ/mol) | reaction energy (kJ/mol) | kind |
|---|---|---|---|
| C=NC(=C=O)NN | 148 ± 2 | 69 ± 2 | ring opening |
| N/N=C1\N2CC12O | 254 ± 2 | 160 ± 2 |  |
| N/N=C1/NCC1=O | 265 ± 2 | -2 ± 2 | [1,3] hydrogen shift |
| [NH-]NC#[N+]CC=O | 329 ± 2 | 187 ± 2 |  |


# CC(S)NS

| product | barrier (kJ/mol) | reaction energy (kJ/mol) | kind |
|---|---|---|---|
| CC([S-])[NH2+]S | 151 ± 1 | 119 ± 1 | [1,3] hydrogen shift |
| C/C=N/S.S | 199 ± 2 | 61 ± 1 | loss of hydrogen sulfide |
| C=CNS.S | 226 ± 1 | 88 ± 1 | loss of hydrogen sulfide |